C=CC(=O)CNC(C)=O with 6 partners: lowest computed barriers found (electronic energies, gas phase; relative to separate molecules; ±3 kJ/mol)

1,3-butadiene: CC(=O)NCC(=O)C1CC=CCC1, barrier 78 kJ/mol, ΔE -181 kJ/mol
formonitrile oxide: C=CC(=O)CNC1(C)OC=NO1, barrier 88 kJ/mol, ΔE -92 kJ/mol
hydrogen cyanide: CC(=O)NCC1=CCN=CO1, barrier 122 kJ/mol, ΔE -54 kJ/mol
hydrogen sulfide: C=CC(=O)CNC(C)(O)S, barrier 142 kJ/mol, ΔE 38 kJ/mol
pyridine: CC(=O)NCC(=O)C1CC2C=CN1C=C2, barrier 158 kJ/mol, ΔE 62 kJ/mol
methanol: COC(C)C(=O)CNC(C)=O, barrier 229 kJ/mol, ΔE -71 kJ/mol